Addition: 15 computed examples (gas phase, electronic energies; relative to the pair in contact; from a machine-learned potential)

barrier, reaction energy in kcal/mol
C=[O+]C.N#CCC=C=O → C=[O+]CO/C=C\CC#N: 30 ± 1, 1 ± 1
C=[O+]C.CSC=C=O → C=[O+]CO/C=C\SC: 25 ± 1, -2 ± 1
C=CN(C)C.[O-]O → [CH2-]C(OO)N(C)C: 9 ± 1, 6 ± 1
CN(C)/C=C\S(C)(=O)=O.[CH2-]C#N → CN(C)C(C=S(C)(=O)[O-])CC#N: 9 ± 1, -20 ± 1
CC#[O+].COC=C=O → C=[O+]/C=C/OC(C)=O: 18 ± 1, -19 ± 1
C=CCC=C=O.CC(=O)[O-] → C=CC/C=C(\[O-])OC(C)=O: 4 ± 1, -9 ± 1
CN(C)/C=C\Cl.[CH2-]C#N → CN(C)C([CH-]Cl)CC#N: 15 ± 1, -1 ± 1
CN(C)/C=C\F.C[O-] → COC([CH-]F)N(C)C: 9 ± 1, 4 ± 1
CC(C)C=C=O.[C-]#N → CC(C)/C=[C-]/OC#N: 54 ± 1, 32 ± 1
C=[NH2+].O=C=CS → [NH3+]COC#CS: 43 ± 1, 24 ± 1
CN(C)/C=C/c1ccccc1.[OH-] → CN(C)[CH-]C(O)c1ccccc1: 30 ± 1, 23 ± 1
CN(C)/C=C/[SiH3].C[O-] → COC([CH-][SiH3])N(C)C: 9 ± 1, 2 ± 1
CN(C)/C=C/N.O=[N+]=O → C[N+](C)(/C=C/N)ON=O: 24 ± 2, 17 ± 2
C=C[O-].CCC=C=O → C=COC([C-]=O)CC: 37 ± 1, 26 ± 1
C=C=O.O=P([O-])(O)O → C=C(O)OP(=O)([O-])O: 1 ± 1, -16 ± 1